Calculated reaction energies (gas phase, no zero-point energy; products apart; ±0.4 kcal/mol)

From C=C1[C@@H](C)[C@H]1CCl
1. C=C/C(=C/C)CCl; reaction energy -19.4 kcal/mol
2. C=CC(C)C(=C)Cl; reaction energy -16.0 kcal/mol
3. C=CC(C)/C=C/Cl; reaction energy -14.0 kcal/mol
4. C#CC(CC)CCl; reaction energy -4.0 kcal/mol
5. C#CC(C)CCCl; reaction energy -4.2 kcal/mol

* * *

From CSC(S)CO
1. CS.OCC=S; reaction energy 21.9 kcal/mol
2. CS/C=C\O.S; reaction energy 14.6 kcal/mol
3. C=C(S)SC.O; reaction energy 10.6 kcal/mol
4. CS.O/C=C\S; reaction energy 17.6 kcal/mol
5. CSC(O)CS; reaction energy -1.7 kcal/mol
6. CC(CO)SS; reaction energy -6.8 kcal/mol
7. C=O.CSCS; reaction energy 21.3 kcal/mol